Lowest calculated barriers found (electronic energies, gas phase; reactants and products apart; machine-learned potential, ±3 kJ/mol)

Reactant: CC(=S)CF.CNNC#CN
Product: C[NH+](NC#CN)C(C)([S-])CF
Reaction energy: -32 kJ/mol
Barrier: 5 kJ/mol

Reactant: C=C[C@](N)(S)[Si@@](C)(O)S
Product: C=C[C@]([NH3+])([S-])[Si@@](C)(O)S
Reaction energy: 57 kJ/mol
Barrier: 123 kJ/mol

Reactant: C=C[C@](N)(S)[Si@@](C)(O)S
Product: C[C@@H](C(=[NH2+])S)[Si@@](C)(O)[S-]
Reaction energy: -22 kJ/mol
Barrier: 134 kJ/mol

Reactant: C=C[C@](N)(S)[Si@@](C)(O)S
Product: C[C@H]1S[C@]1(N)[Si@@](C)(O)S
Reaction energy: -43 kJ/mol
Barrier: 222 kJ/mol

Reactant: C=C[C@](N)(S)[Si@@](C)(O)S
Product: C.C=CC(N)(S)[Si](=O)S
Reaction energy: 182 kJ/mol
Barrier: 294 kJ/mol